C#CB(O)O with 13 partners: lowest calculated barriers found (gas phase, no zero-point energy; reactants and products apart; closed-shell steps only; from a machine-learned potential)

- hydrogen bromide → C=C(Br)B(O)O (barrier 37 ± 1 kcal/mol, reaction energy -29 ± 1 kcal/mol)
- acetic acid → C=C(OC(C)=O)B(O)O (barrier 31 ± 1 kcal/mol, reaction energy -21 ± 1 kcal/mol)
- methyl vinyl ether → C#CB(O)OC(C)OC (barrier 41 ± 1 kcal/mol, reaction energy -18 ± 1 kcal/mol)
- hydrazine → NN/C=C/B(O)O (barrier 44 ± 1 kcal/mol, reaction energy -35 ± 1 kcal/mol)
- phosphine → C=C(P)B(O)O (barrier 48 ± 2 kcal/mol, reaction energy -30 ± 1 kcal/mol)
- dimethylborane → CB(C)/C=C/B(O)O (barrier 7 ± 1 kcal/mol, reaction energy -41 ± 1 kcal/mol)
- nitrone → CN1CC(B(O)O)=CO1 (barrier 13 ± 1 kcal/mol, reaction energy -42 ± 1 kcal/mol)
- pyridine → OB(O)C1=C[C@H]2C=C[C@@H]1N=C2 (barrier 32 ± 1 kcal/mol, reaction energy -7 ± 1 kcal/mol)
- vinyl alcohol → O=CC/C=C/B(O)O (barrier 26 ± 1 kcal/mol, reaction energy -37 ± 1 kcal/mol)
- boron trifluoride → C#CB(O)F.OB(F)F (barrier 11 ± 1 kcal/mol, reaction energy 8 ± 1 kcal/mol)
- 1,3-butadiene → OB(O)C1=CCC=CC1 (barrier 26 ± 1 kcal/mol, reaction energy -51 ± 1 kcal/mol)
- phenol → O=C1C=CC=CC1/C=C/B(O)O (barrier 34 ± 1 kcal/mol, reaction energy -10 ± 1 kcal/mol)
- imidazole → OB(O)/C=C\c1cnc[nH]1 (barrier 79 ± 1 kcal/mol, reaction energy -37 ± 1 kcal/mol)